Computed barriers for different R in [R]CN=C=O with hydroxyborane (addition) (gas phase, no zero-point energy; relative to separate molecules; lowest routes found; machine-learned potential, ±0.6 kcal/mol)

R = cyclopropyl: BO.O=C=NCC1CC1 → OBO/C=N/CC1CC1

barrier, kcal/mol
BO.O=C=NCCCl → OBO/C=N/CCCl: 19.3
BO.C#CCCN=C=O → C#CCC/N=C/OBO: 20.0
BO.NC(=O)CN=C=O → NC(=O)C/N=C/OBO: 20.2
BO.O=C=NCOC(F)(F)F → OBO/C=N/COC(F)(F)F: 21.2
BO.O=C=NCC1CC1 → OBO/C=N/CC1CC1: 21.8
BO.CCN=C=O → CC/N=C/OBO: 21.9
BO.CN=C=O → C/N=C\OBO: 26.3